Calculated reaction energies (electronic energies, gas phase; relative to separate molecules; ±0.7 kcal/mol)

reaction, reaction energy (kcal/mol)
C=NCC(C)(C)C.c1ccncc1>>CC(C)(C)/C=N/CN1C=CC=CC1,9
C=NCC(C)(C)C.c1ccncc1>>CC(C)(C)/C=N/CC1C=CC=NC1,4
C/N=C\Cl.c1cc[nH]c1>>CN1[C@H]2C=C[C@H](N2)[C@@H]1Cl,7
C/N=C\Cl.c1cc[nH]c1>>C/N=C\[C@H]1C=C[C@@H](Cl)N1,5
C/N=C\Cl.c1cc[nH]c1>>C=N[C@H](Cl)[C@@H]1C=CNC1,3
C/N=C\Cl.c1cc[nH]c1>>C/N=C(\Cl)C1C=CCN1,0
C=NCCC(=O)O.c1cc[nH]c1>>O=C(O)C/C=N/CC1CC=CN1,-3
C=NCCC(=O)O.c1cc[nH]c1>>O=C(O)C/C=N\CC1C=CNC1,2
C=NCCOC.c1cc[nH]c1>>COCCN1C[C@H]2C=C[C@@H]1N2,5
C=NCCOC.c1cc[nH]c1>>COC/C=N/CC1C=CNC1,-1
C=NCCOC.c1cc[nH]c1>>COCC/N=C/C1C=CCN1,0
C=NCCOC.c1cc[nH]c1>>COCCNCc1cc[nH]c1,-20
C=NCC(C)(C)C.c1cc[nH]c1>>CC(C)(C)/C=N/CC1CC=CN1,-5
C=NC.c1cc[nH]c1>>CNCC1C=CC=N1,-6
C=NC.c1cc[nH]c1>>C=NCC1CC=CN1,-1
C=NC.c1cc[nH]c1>>C=NCC1C=CNC1,1
C=NCO.c1cc[nH]c1>>OCNCC1C=CN=C1,-4
C=NCO.c1cc[nH]c1>>O/C=N/CC1C=CNC1,-14
C=NCO.c1cc[nH]c1>>O/C=N\CC1C=CNC1,-10
C=NCO.c1cc[nH]c1>>C=NCOC1CC=CN1,4
C=NCO.c1cc[nH]c1>>OC/N=C\C1C=CCN1,4
C/N=C/C=O.c1cc[nH]c1>>CN1[C@H]2C=C[C@H](N2)[C@@H]1C=O,7
C/N=C/C=O.c1cc[nH]c1>>C=N[C@H](C=O)[C@@H]1C=CNC1,3
C/N=C/C=O.c1cc[nH]c1>>CN=C=COC1CC=CN1,28
C/N=C/C=O.c1cc[nH]c1>>O=C/C=N/CC1C=CCN1,4
C=NCBr.c1cc[nH]c1>>BrCN1C[C@H]2C=C[C@@H]1N2,2
C=NCBr.c1cc[nH]c1>>BrCNCC1C=CN=C1,-6
C=NCBr.c1cc[nH]c1>>Br/C=N/CC1CC=CN1,-1
C=NCBr.c1cc[nH]c1>>BrC/N=C/C1C=CCN1,3
C=NCCN.c1cc[nH]c1>>NCCN1C[C@H]2C=C[C@@H]1N2,7
C=NCCN.c1cc[nH]c1>>NCCNCC1C=C=CN1,54
C=NCCN.c1cc[nH]c1>>C=NC[C@H](N)[C@H]1CC=CN1,-2
C/N=C/c1ccc(Cl)cc1.c1cc[nH]c1>>C/N=C/C1=CC=C(Cl)[C@H]2[C@@H]1[C@H]1C=C[C@@H]2N1,26
C/N=C/c1ccc(Cl)cc1.c1cc[nH]c1>>CN1C=C2C=CC(Cl)=C[C@H]2[C@@H]2NC=C[C@@H]21,16
C=NCc1ccco1.c1cc[nH]c1>>C1=CC(CNCc2ccco2)N=C1,-6
C=NCc1ccco1.c1cc[nH]c1>>C=NCC1=C[C@H]2[C@@H](O1)[C@H]1C=C[C@@H]2N1,9
C=NCc1ccco1.c1cc[nH]c1>>C=N/C=C1/OC=C[C@H]1[C@H]1CC=CN1,10